Computed reactions and barriers (gas phase, electronic energies; products apart; closed-shell steps only; ±0.6 kcal/mol)

C=[C:1]=C(CN)[NH:2][NH:3][CH3:4]>>C=[CH:1]C(CN)=[NH:2].[NH:3]=[CH2:4]
broken N2–N3, C4–H5; formed C1–H5
energy change -19.9 kcal/mol, Ea = 40.4 kcal/mol

C[NH:2]NC(=C=[CH2:1])CN>>C[NH2+:2]N[C-](C#[CH:1])CN
broken C1–H3; formed N2–H3
energy change 58.6 kcal/mol, Ea = 59.7 kcal/mol